Easiest reactions found, calculated (electronic energies, gas phase; products apart; closed-shell steps only; from a machine-learned potential)

From CC1=C(CN)N1C
  C=N.CC1=[C-][NH+]1C   activation energy 1.84 ± 0.02 eV   ΔE = 1.61 ± 0.02 eV
  CN/C(C)=C1/CN1   activation energy 1.90 ± 0.09 eV   ΔE = -1.08 ± 0.02 eV
  [CH2-][N+]1=C(C)C1CN   activation energy 2.28 ± 0.02 eV   ΔE = 0.23 ± 0.02 eV  ([1,3] hydrogen shift)
  [CH2-][N+]1=C(CN)C1C   activation energy 2.39 ± 0.02 eV   ΔE = 0.28 ± 0.02 eV  ([1,3] hydrogen shift)


From C[C@@]1(F)C[C@@H]2CCN2N1
  CC1=NN2CCC2C1.F   activation energy 1.52 ± 0.03 eV   ΔE = 0.30 ± 0.03 eV  (loss of hydrogen fluoride)


From O/C(CC1=NC=CC1)=N\CF
  O/C(CC1C=CC=N1)=N\CF   activation energy 1.24 ± 0.03 eV   ΔE = 0.05 ± 0.03 eV  ([1,5] hydrogen shift)
  FC/N=C1/CC2(CCC=N2)O1   activation energy 2.56 ± 0.03 eV   ΔE = 0.43 ± 0.03 eV
  OC(/C=C1\CCC=N1)=N\CF   activation energy 3.37 ± 0.04 eV   ΔE = -0.05 ± 0.03 eV  ([1,5] hydrogen shift)
  CC1=NC=CC1.O=C=NCF   activation energy 3.87 ± 0.03 eV   ΔE = 0.29 ± 0.03 eV


From CC1C=NN1CC#N
  C/C=C/N=N/CC#N   activation energy 1.24 ± 0.02 eV   ΔE = -0.32 ± 0.02 eV  (ring opening)
  C#N.C/C=N/CC#N   activation energy 1.79 ± 0.09 eV   ΔE = -0.88 ± 0.02 eV  (retro-[2+2] cycloaddition)
  C/C=C\N=N/CC#N   activation energy 2.15 ± 0.09 eV   ΔE = 0.08 ± 0.02 eV  (ring opening)
  CC1=[N+](CC#N)[N-]C1   activation energy 2.16 ± 0.02 eV   ΔE = 1.16 ± 0.03 eV  ([1,2] hydrogen shift)
  C=C=N[C@@H]1N=N[C@H]1C   activation energy 2.29 ± 0.02 eV   ΔE = 1.03 ± 0.02 eV  ([3,3] sigmatropic shift)
  C=C=N[C@@H]1N=N[C@@H]1C   activation energy 2.33 ± 0.03 eV   ΔE = 1.03 ± 0.02 eV  ([3,3] sigmatropic shift)
  C#N.C/C=N\CC#N   activation energy 3.32 ± 0.03 eV   ΔE = -0.70 ± 0.02 eV  (retro-[2+2] cycloaddition)
  C=C=N.CC1=CN=N1   activation energy 3.46 ± 0.02 eV   ΔE = 3.39 ± 0.02 eV


From CC(C)/N=C(\F)CO
  CC(C)NC1(F)CO1   activation energy 2.08 ± 0.02 eV   ΔE = 0.80 ± 0.02 eV
  CC(C)N/C(F)=C/O   activation energy 3.24 ± 0.02 eV   ΔE = 0.54 ± 0.02 eV  ([1,3] hydrogen shift)
  C=CC.N=C(F)CO   activation energy 3.44 ± 0.02 eV   ΔE = 0.94 ± 0.02 eV  (loss of propene)
  C=C(F)N=C(C)C.O   activation energy 4.15 ± 0.02 eV   ΔE = 0.69 ± 0.02 eV  (loss of water)


From NC1N=COC1=O
  N/C(C=O)=N/C=O   activation energy 1.90 ± 0.02 eV   ΔE = 0.26 ± 0.02 eV
  NC(=O)/C=N\C=O   activation energy 2.19 ± 0.02 eV   ΔE = 0.10 ± 0.02 eV
  Nc1[nH+]coc1[O-]   activation energy 2.82 ± 0.02 eV   ΔE = 0.76 ± 0.02 eV  ([1,2] hydrogen shift)
  NC1N=CC(=O)O1   activation energy 2.94 ± 0.09 eV   ΔE = -0.13 ± 0.02 eV  ([1,3] shift of a group)
  N=COC(=O)C=N   activation energy 2.94 ± 0.02 eV   ΔE = 0.62 ± 0.02 eV
  O[C@@]12N[C@@H]1N=CO2   activation energy 3.09 ± 0.02 eV   ΔE = 1.35 ± 0.02 eV


From C/N=C1/N/C(=C(/N)O)C1C
  CNC1=N/C(=C(/N)O)C1C   activation energy 2.55 ± 0.03 eV   ΔE = -0.11 ± 0.03 eV  ([1,3] hydrogen shift)
  CC=C=C(N)O.CN=C=N   activation energy 2.73 ± 0.03 eV   ΔE = 1.26 ± 0.03 eV  (retro-[2+2] cycloaddition)
  C/N=C1/NC(=C=N)C1C.O   activation energy 2.92 ± 0.03 eV   ΔE = 1.17 ± 0.03 eV  (loss of water)
  C[N-]C1=C(C)/C(=C(\N)O)[NH2+]1   activation energy 3.84 ± 0.03 eV   ΔE = 1.61 ± 0.03 eV  (hydrogen shift)


From COCC(=O)CCC#CSC
  COCC1=CCC=C(SC)O1   activation energy 3.07 ± 0.03 eV   ΔE = -0.75 ± 0.03 eV
  COCC1(O)CC=C1[C]SC   activation energy 3.28 ± 0.03 eV   ΔE = 1.82 ± 0.03 eV